Easiest reactions found, calculated (gas phase, electronic energies; reactants and products apart; closed-shell steps only; from a machine-learned potential, ±0.7 kcal/mol)

reaction, barrier, reaction energy (kcal/mol)
CC(O)(O)P.NC(S)=C=C=O>>CC(O)(P)OC(=O)/C=C(/N)S,22.9,-44.5
CC(O)(O)P.NC(S)=C=C=O>>CC(O)(O)P/C(C=O)=C(\N)S,47.3,-41.1
C=C(C=N)C(P)C(C)(C)O>>C/C(C=N)=C/P.CC(C)=O,46.4,9.0
C=C(C=N)C(P)C(C)(C)O>>CC(C)(O)[C@@H]1P[C@@]1(C)C=N,51.5,-4.0
C=C(C=N)C(P)C(C)(C)O>>CC1(C)OC[C@@H](C=N)[C@@H]1P,70.8,-7.2
C=C(C=N)C(P)C(C)(C)O>>C=C(C=N)CP.CC(C)=O,79.8,7.2
C=C(C=N)C(P)C(C)(C)O>>C.C=C(C=N)C(P)C(C)=O,91.2,8.7
FC(F)(F)c1ccc(C2=CC2)cc1>>FC(F)(F)C12C=CC(=C3CC31)C=C2,90.0,66.7